Computed reactions, easiest found (gas phase, electronic energies; products apart; closed-shell steps only)

CC(=S)OCCCO
1. C=C(S)OCCCO; barrier 63.6 ± 0.6 kcal/mol, energy change 17.2 ± 0.6 kcal/mol
2. C=CCOC(C)=S.O; barrier 71.2 ± 0.6 kcal/mol, energy change 12.9 ± 0.6 kcal/mol
3. CC=S.O=CCCO; barrier 73.9 ± 0.6 kcal/mol, energy change 20.9 ± 0.6 kcal/mol
4. C=C=S.OCCCO; barrier 79.2 ± 0.6 kcal/mol, energy change 34.4 ± 0.6 kcal/mol
5. C=O.CCOC(C)=S; barrier 94.8 ± 0.6 kcal/mol, energy change 17.6 ± 0.6 kcal/mol
CC(=S)OCc1ccc(C(F)(F)F)cc1
1. CC=S.O=Cc1ccc(C(F)(F)F)cc1; barrier 66.8 ± 1.1 kcal/mol, energy change 20.1 ± 1.1 kcal/mol
2. C=C=S.OCc1ccc(C(F)(F)F)cc1; barrier 78.2 ± 1.1 kcal/mol, energy change 35.3 ± 1.1 kcal/mol
CC(=S)OCC#N
1. CC(=O)SCC#N; barrier 46.9 ± 0.5 kcal/mol, energy change -14.7 ± 0.5 kcal/mol
2. C=C=NSC(C)=O; barrier 51.2 ± 0.5 kcal/mol, energy change 19.3 ± 0.5 kcal/mol
3. C=C1OCC(=N)S1; barrier 76.3 ± 0.5 kcal/mol, energy change 6.6 ± 0.5 kcal/mol
4. C=C([S-])OCC#[NH+]; barrier 81.3 ± 2.1 kcal/mol, energy change 80.2 ± 2.1 kcal/mol
5. CC=S.N#CC=O; barrier 82.3 ± 0.5 kcal/mol, energy change 27.8 ± 0.5 kcal/mol
6. C=O.[C-]#[N+]C(C)=S; barrier 84.2 ± 0.6 kcal/mol, energy change 44.5 ± 0.5 kcal/mol
O=C(O)CCC(=S)OCBr
1. OC1(O)CC=C(OCBr)S1; barrier 46.9 ± 0.7 kcal/mol, energy change 24.9 ± 0.7 kcal/mol
2. OC1=CCC(S)(OCBr)O1; barrier 59.3 ± 0.8 kcal/mol, energy change 28.8 ± 0.7 kcal/mol
3. C=C(O)OSC(=C)OCBr; barrier 76.4 ± 0.7 kcal/mol, energy change 62.7 ± 0.7 kcal/mol
4. OC(O)=CCC(=S)OCBr; barrier 81.1 ± 0.7 kcal/mol, energy change 25.0 ± 0.7 kcal/mol
5. CCC(=S)OCBr.O=C=O; barrier 87.6 ± 0.7 kcal/mol, energy change -2.8 ± 0.7 kcal/mol
6. O=C1CCC(OCBr)SO1; barrier 94.0 ± 0.7 kcal/mol, energy change 24.7 ± 0.7 kcal/mol
CC(=O)CCOC(=S)CC(F)F
1. C=CC(C)=O.O=C(S)CC(F)F; barrier 46.4 ± 0.8 kcal/mol, energy change 13.2 ± 0.8 kcal/mol
2. C=CC(C)=O.OC(=S)CC(F)F; barrier 63.8 ± 0.8 kcal/mol, energy change 15.5 ± 0.8 kcal/mol
3. CC1=CCOC(CC(F)F)SO1; barrier 65.2 ± 0.8 kcal/mol, energy change 30.1 ± 0.8 kcal/mol
4. C=C1CCOC(CC(F)F)SO1; barrier 66.5 ± 0.9 kcal/mol, energy change 30.8 ± 0.8 kcal/mol
5. CC1CCO/C(=C\C(F)F)SO1; barrier 77.5 ± 0.8 kcal/mol, energy change 30.6 ± 0.8 kcal/mol
6. CC(=O)CCO.FC(F)C=C=S; barrier 77.7 ± 0.8 kcal/mol, energy change 33.7 ± 0.8 kcal/mol
7. C=COC(=S)CC(F)F.CC=O; barrier 93.2 ± 0.8 kcal/mol, energy change 31.5 ± 0.8 kcal/mol
COC(=S)C[Si](C)(C)C
1. C=C(OC)S[Si](C)(C)C; barrier 36.8 ± 0.6 kcal/mol, energy change 2.2 ± 0.6 kcal/mol
2. C=C=S.CO[Si](C)(C)C; barrier 45.5 ± 0.6 kcal/mol, energy change 14.3 ± 0.6 kcal/mol
3. CSC(=O)C[Si](C)(C)C; barrier 50.3 ± 0.6 kcal/mol, energy change -13.7 ± 0.6 kcal/mol
4. CO/C(S)=C/[Si](C)(C)C; barrier 58.4 ± 0.6 kcal/mol, energy change 16.9 ± 0.6 kcal/mol
5. COC1(S)C[Si](C)(C)C1; barrier 84.3 ± 0.7 kcal/mol, energy change 21.6 ± 0.6 kcal/mol